Calculated reactions, lowest barriers found (gas phase, no zero-point energy; products apart; machine-learned potential)

CCC=C=C1C[C@@]1(N)[C@H](C)N
* CCCC#CCC(=N)C(C)N, activation energy 32 ± 1 kcal/mol, ΔE -22 ± 1 kcal/mol
* CCC=C=CC/C(N)=C(\C)N, activation energy 66 ± 1 kcal/mol, ΔE -20 ± 1 kcal/mol

CCC(C)(C=S)P(C)F
* C/C(=C\S)P(C)F.C=C, activation energy 51 ± 1 kcal/mol, ΔE 24 ± 1 kcal/mol
* C=PC(C)(C=S)CC.F, activation energy 68 ± 1 kcal/mol, ΔE 42 ± 1 kcal/mol
* C=C(CC)P(C)F.C=S, activation energy 69 ± 2 kcal/mol, ΔE 30 ± 1 kcal/mol

C#CN([SiH3])CCl
* C#CN=C.[SiH3]Cl, activation energy 32 ± 1 kcal/mol, ΔE 6 ± 1 kcal/mol
* [SiH3]C=C=NCCl, activation energy 46 ± 1 kcal/mol, ΔE -7 ± 1 kcal/mol
* C=[C-][N+](=[SiH2])CCl, activation energy 47 ± 1 kcal/mol, ΔE 30 ± 2 kcal/mol

C=CCC(=O)N=O
* C=CCON=C=O, activation energy 28 ± 2 kcal/mol, ΔE -6 ± 2 kcal/mol